Calculated relative energies of isomers, kcal/mol (gas phase, no zero-point energy; best shapes found; ±0.6 kcal/mol)

CC1(CO)CC=NCO1 < C/C(=C\C=N/CO)CO < C/C(=C/C=N\CO)CO
0.0, 18.0, 19.0